Calculated reactions, lowest barriers found (electronic energies, gas phase)

Reactant: CO[C@H]1[C@@H]2[C@H](N)[C@H]12
Product: CO/C=C/C=C/N
Barrier: 35 ± 1 kcal/mol
Reaction energy: -33 ± 1 kcal/mol

Reactant: CO[C@H]1[C@@H]2[C@H](N)[C@H]12
Product: CO/C=C/C=C\N
Barrier: 39 ± 1 kcal/mol
Reaction energy: -34 ± 1 kcal/mol

Reactant: CO[C@H]1[C@@H]2[C@H](N)[C@H]12
Product: COC1=CC(N)C1
Barrier: 97 ± 2 kcal/mol
Reaction energy: -24 ± 1 kcal/mol

* * *

Reactant: Cc1ccc([C@@H]2[C@H]3C[C@H]32)cc1
Product: C=C/C=C/c1ccc(C)cc1
Barrier: 36 ± 1 kcal/mol
Reaction energy: -29 ± 1 kcal/mol

Reactant: Cc1ccc([C@@H]2[C@H]3C[C@H]32)cc1
Product: CC12C=CC(=C[C@H]3C[C@H]31)C=C2
Barrier: 91 ± 1 kcal/mol
Reaction energy: 50 ± 1 kcal/mol